CO/C=C/[N+](=O)[O-] with 6 partners: lowest calculated barriers found (gas phase, electronic energies; reactants and products apart)

| partner | products | barrier (kcal/mol) | reaction energy (kcal/mol) |
|---|---|---|---|
| performic acid | CO[C@@H]1O[C@H]1[N+](=O)[O-].O=CO | 19.9 ± 0.8 | -48.2 ± 0.8 |
| methyl hydroperoxide | COOC(/C=[N+](/[O-])O)OC | 20.8 ± 0.7 | -6.2 ± 0.7 |
| silane | COC/C=[N+](/[O-])O[SiH3] | 29.8 ± 0.6 | -33.5 ± 0.6 |
| phosphine | CO/C=C/N(O)OP | 38.9 ± 2.1 | -6.1 ± 0.6 |
| ethanol | CCO.COC=C=[N+]([O-])O | 40.7 ± 0.7 | 41.7 ± 0.7 |
| methanethiol | COC(C[N+](=O)[O-])SC | 42.4 ± 0.6 | -21.2 ± 0.6 |